Calculated reaction path (gas phase, no zero-point energy; machine-learned potential, ±0.6 kcal/mol)

[BH3-]/[O+]=C/Cc1ccc(C#N)cc1 → BOCCc1ccc(C#N)cc1 ([1,3] hydrogen shift)

Reactant (Å):
C -0.304 1.722 1.493
C -0.845 1.659 0.103
O 0.303 0.793 2.001
C -0.493 0.409 -0.648
C 0.460 0.442 -1.662
C 0.806 -0.714 -2.347
C 0.192 -1.920 -2.014
C 0.536 -3.119 -2.724
N 0.804 -4.086 -3.300
C -0.763 -1.966 -0.996
C -1.099 -0.804 -0.320
H -0.466 2.630 2.083
H -0.488 2.552 -0.417
H -1.929 1.786 0.190
H 0.939 1.377 -1.920
H 1.544 -0.687 -3.134
H -1.228 -2.906 -0.741
H -1.833 -0.844 0.474
B 0.881 0.895 3.533
H 2.055 0.706 3.380
H 0.296 0.010 4.094
H 0.577 2.013 3.877

Transition state (Å), 14.2 kcal/mol above it:
C -0.027 2.098 1.284
C -0.999 1.593 0.260
O 1.169 1.788 1.302
C -0.564 0.341 -0.442
C 0.456 0.380 -1.392
C 0.867 -0.778 -2.032
C 0.256 -1.994 -1.722
C 0.669 -3.194 -2.392
N 0.998 -4.160 -2.936
C -0.760 -2.045 -0.767
C -1.161 -0.879 -0.133
H -0.402 2.870 1.969
H -1.122 2.421 -0.448
H -1.964 1.467 0.750
H 0.936 1.319 -1.629
H 1.658 -0.749 -2.768
H -1.226 -2.989 -0.530
H -1.945 -0.919 0.613
B 0.835 0.937 2.880
H 1.443 -0.051 2.623
H -0.370 0.761 2.831
H 1.200 1.736 3.683

Product (Å), at -42.1 kcal/mol:
C -0.304 2.026 1.558
C -0.990 1.764 0.223
O 1.106 2.041 1.379
C -0.656 0.405 -0.324
C 0.471 0.221 -1.125
C 0.813 -1.040 -1.595
C 0.019 -2.138 -1.264
C 0.362 -3.442 -1.752
N 0.636 -4.495 -2.149
C -1.113 -1.967 -0.467
C -1.440 -0.703 -0.002
H -0.593 3.001 1.944
H -0.686 2.538 -0.481
H -2.067 1.853 0.374
H 1.085 1.073 -1.384
H 1.685 -1.177 -2.217
H -1.729 -2.821 -0.223
H -2.321 -0.573 0.614
B 1.861 0.996 1.761
H 3.022 1.053 1.509
H -0.575 1.258 2.286
H 1.360 0.075 2.337

Changing bonds at start, saddle and product (Å; atoms numbered as listed): B19–H21 1.20, 1.22, 2.51; C1–H21 3.17, 2.07, 1.09


C=CCC(F)Cl → C=C/C=C\F.Cl (loss of hydrogen chloride)

Reactant (Å):
C 0.005 0.475 1.498
F 0.950 -0.469 1.771
Cl -1.564 -0.116 2.095
C -0.028 0.765 0.012
C -0.346 -0.434 -0.826
C 0.495 -0.953 -1.716
H 0.235 1.360 2.084
H -0.766 1.553 -0.149
H 0.952 1.162 -0.254
H -1.318 -0.887 -0.674
H 0.225 -1.821 -2.300
H 1.475 -0.526 -1.880

Transition state (Å), 57.8 kcal/mol above it:
C 0.198 0.164 1.551
F -0.076 -1.019 1.985
Cl -2.098 1.294 1.773
C 0.208 0.431 0.175
C 0.070 -0.658 -0.811
C 0.572 -0.578 -2.044
H 0.461 0.875 2.318
H -0.898 0.928 0.434
H 0.808 1.295 -0.094
H -0.490 -1.529 -0.503
H 0.434 -1.383 -2.749
H 1.126 0.289 -2.374

Product (Å), at +12.9 kcal/mol:
C 0.685 -0.050 1.629
F 0.246 -1.221 2.110
Cl -2.674 1.670 0.671
C 0.693 0.207 0.320
C 0.240 -0.716 -0.706
C 0.234 -0.404 -2.007
H 1.017 0.623 2.404
H -1.550 1.057 0.699
H 1.069 1.177 0.021
H -0.109 -1.686 -0.378
H -0.113 -1.107 -2.750
H 0.577 0.561 -2.354

Changing bonds at start, saddle and product (Å; atoms numbered as listed): C1–Cl3 1.78, 2.57, 3.89; C4–H8 1.09, 1.24, 2.43; Cl3–H8 2.91, 1.83, 1.28


CC(=O)ON(P)CCN → CC(=O)O[PH2]=NCCN ([2,3] sigmatropic shift)

Reactant (Å):
C 1.522 -1.523 -2.680
C 0.660 -0.614 -1.856
O 0.338 0.508 -2.134
O 0.275 -1.263 -0.720
N -0.591 -0.522 0.148
P -2.209 -0.334 -0.365
C 0.124 0.574 0.799
C -0.566 0.970 2.095
N 0.273 1.947 2.781
H 0.928 -2.370 -3.020
H 1.904 -0.973 -3.531
H 2.340 -1.912 -2.078
H -2.487 -1.703 -0.556
H -2.093 -0.052 -1.747
H 1.115 0.182 1.037
H 0.248 1.447 0.159
H -0.774 0.066 2.676
H -1.523 1.440 1.873
H 1.089 1.496 3.174
H -0.228 2.365 3.552

Transition state (Å), 27.9 kcal/mol above it:
C 1.600 -2.007 -2.772
C 0.672 -1.105 -1.990
O -0.276 -0.546 -2.569
O 0.938 -0.975 -0.743
N -0.691 -0.278 0.226
P -1.877 0.098 -0.745
C 0.027 0.742 0.983
C -0.678 1.018 2.303
N 0.131 1.964 3.065
H 1.023 -2.832 -3.184
H 2.017 -1.444 -3.603
H 2.397 -2.389 -2.141
H -2.404 -1.017 -1.378
H -1.806 1.167 -1.648
H 1.012 0.325 1.178
H 0.159 1.673 0.427
H -0.858 0.064 2.808
H -1.647 1.475 2.109
H 0.976 1.518 3.397
H -0.371 2.281 3.882

Product (Å), at -41.8 kcal/mol:
C 1.862 -1.732 -2.920
C 1.099 -0.729 -2.118
O -0.246 -0.924 -2.207
O 1.566 0.159 -1.458
N -1.260 -0.034 0.228
P -1.200 0.082 -1.289
C -0.340 0.570 1.176
C -1.055 0.803 2.494
N -0.121 1.378 3.461
H 1.612 -2.733 -2.576
H 1.568 -1.660 -3.966
H 2.925 -1.549 -2.813
H -2.396 -0.322 -1.860
H -0.863 1.311 -1.885
H 0.513 -0.094 1.349
H 0.069 1.521 0.823
H -1.507 -0.142 2.813
H -1.867 1.512 2.333
H 0.586 0.699 3.705
H -0.601 1.615 4.318

Changing bonds at start, saddle and product (Å; atoms numbered as listed): O4–N5 1.43, 2.02, 3.30; O3–P6 3.21, 2.51, 1.66